Computed reactions and their energies (gas phase, electronic energies; reactants and products apart; closed-shell steps only; ±3 kJ/mol)

{
  "reactant": "NO[C@@H]1CCCS[C@H]1O",
  "reactions_kj_mol": [
    {
      "product": "NOC(C=O)CCCS",
      "reaction_energy": 55
    },
    {
      "product": "NO.OC1=CCCCS1",
      "reaction_energy": 67
    },
    {
      "product": "NOCCCCSC=O",
      "reaction_energy": 34
    }
  ]
}

{
  "reactant": "C=C/C(S)=C\\C.CC1(N)CCO1",
  "reactions_kj_mol": [
    {
      "product": "CC/C(S)=C\\C[C@@H]1CO[C@@]1(C)N",
      "reaction_energy": -93,
      "type": "addition"
    },
    {
      "product": "C/C=C(/S)[C@@H](C)C[C@]1(N)CCO1",
      "reaction_energy": -83,
      "type": "addition"
    }
  ]
}